Calculated reactions, lowest barriers found (gas phase, no zero-point energy; products apart; closed-shell steps only)

{"reactant": "OCC[C@H]1[C@H]2C[C@@H]12", "reactions_kcal_mol": [{"product": "C=C/C=C/CCO", "reaction_energy": -30, "barrier": 44, "error": 1}, {"product": "C=C[C@H]1[C@H]2C[C@@H]12.O", "reaction_energy": 11, "barrier": 71, "error": 1, "type": "loss of water"}, {"product": "C=O.C[C@H]1[C@H]2C[C@@H]12", "reaction_energy": 18, "barrier": 92, "error": 1, "type": "loss of formaldehyde"}]}

{"reactant": "CC1[C@@H]2C[C@@H]12", "reactions_kcal_mol": [{"product": "C=C/C=C\\C", "reaction_energy": -26, "barrier": 61, "error": 2}, {"product": "C=CC1CC1", "reaction_energy": -17, "barrier": 87, "error": 1}]}

{"reactant": "NC[C@H]1[C@@H]2[C@@H](c3ccco3)[C@H]12", "reactions_kcal_mol": [{"product": "NC/C=C\\C=C\\c1ccco1", "reaction_energy": -31, "barrier": 57, "error": 2}, {"product": "NCC1C=C(c2ccco2)C1", "reaction_energy": -21, "barrier": 65, "error": 1}, {"product": "C=C=CC(=O)[C@@H]1[C@H]2[C@H](CN)[C@@H]12", "reaction_energy": 27, "barrier": 90, "error": 1}]}